Isomers by computed energy, kcal/mol (gas phase, no zero-point energy; best shapes found; ±0.6 kcal/mol)

| isomer | energy |
|---|---|
| CCC/C(F)=C/C(=O)CO | 0.0 |
| CCC/C(F)=C\C(O)=C\O | 10.4 |
| C[C@H]1C[C@]1(F)CC(=O)CO | 11.1 |
| C[C@H]1C[C@]1(F)/C=C(/O)CO | 23.0 |

| isomer | energy |
|---|---|
| N#CC1(O)OCOC12CC2 | 0.0 |
| N#CC(=O)C1(OCO)CC1 | 0.4 |
| N=C=C(O)C1(OC=O)CC1 | 13.1 |

| isomer | energy |
|---|---|
| C[SiH2]C1C=CC(O)=C1C | 0.0 |
| C[SiH2]C1=C(C)C(O)=CC1 | 0.0 |
| C[SiH2]C1=CCC(O)=C1C | 1.9 |
| C[SiH2]C12CCC(O)=C1C2 | 50.4 |

| isomer | energy |
|---|---|
| NSC(C#CC=S)=C(F)F | 0.0 |
| C#CC(=S)C(SN)=C(F)F | 2.5 |
| NS/C(=C1\C2=C[S+]21)[C-](F)F | 65.5 |

| isomer | energy |
|---|---|
| C#CC(=O)C(C)OC(=O)F | 0.0 |
| C#C/C(OC(=O)F)=C(\C)O | 5.2 |
| C#CC1=C(C)OC(O)(F)O1 | 7.7 |
| C=C=C1OC(O)(F)OC1=C | 10.2 |
| C#C[C@]12C[C@H]1O[C@@](O)(F)O2 | 27.3 |
| C#C[C@]12C[C@H]1O[C@](O)(F)O2 | 27.7 |

| isomer | energy |
|---|---|
| BN=C=CCC(C)=O | 0.0 |
| [BH3-][N+]#C/C=C/C(C)=O | 14.8 |
| [BH3-][N+]#CC1CC(=O)C1 | 19.4 |
| [BH3-][N+]#C/C=C/C(=C)O | 20.8 |
| CC(=O)/C=C/C1=[NH+][BH2-]1 | 21.8 |
| B[NH+]=C=C/C=C(\C)[O-] | 36.3 |
| [BH3-][N+]#CC=C=C(C)O | 39.1 |
| [BH3-][NH+]=C=CC1CC1=O | 64.5 |

| isomer | energy |
|---|---|
| C=C(C)C(=N)F | 0.0 |
| CC1=C(F)NC1 | 28.2 |
| C[C@]12CN1[C@H]2F | 40.0 |
| C/C(F)=C1\CN1 | 40.1 |

| isomer | energy |
|---|---|
| CC[C@]1(C)CSC[C@H]1[SiH3] | 0.0 |
| C/C=C(\C)CSCC[SiH3] | 15.7 |
| CC/C(C)=C(\[SiH3])CSC | 16.5 |
| CC[C@](C)(C=S)[C@@H](C)[SiH3] | 18.8 |
| C=C([SiH3])C(C)(CC)CS | 19.8 |

| isomer | energy |
|---|---|
| COC1=NNC(N)(O)C1 | 0.0 |
| COC(CC(N)=O)N=N | 5.6 |
| COC(CC(=N)O)N=N | 18.5 |
| COC1CC(=O)NNN1 | 18.7 |
| C=C(O)NN/N=C\OC | 48.7 |

| isomer | energy |
|---|---|
| CCC/N=C/NC | 0.0 |
| CCCN/C=N/C | 0.4 |
| CNC1CCCN1 | 0.7 |
| CCC/N=[C-]/[NH2+]C | 50.7 |